Computed activation energies (gas phase, no zero-point energy; ±0.7 kcal/mol)

Reactions of CC[C@@H](C)[C@@H](N)CC=S

| product | barrier (kcal/mol) | kind |
|---|---|---|
| CCC(C)/C=C/C=S.N | 50.1 | loss of ammonia |
| CCC(C)/C=C\C=S.N | 51.3 | loss of ammonia |
| CC[C@H]1C[C@@H](S)C[C@@H]1N | 60.5 |  |
| CC/C(C)=C/CC=S.N | 74.7 | loss of ammonia |
| CCCC.N=CCC=S | 105.2 |  |

Reactions of C=C(OCS)C(=O)CCF

| product | barrier (kcal/mol) | kind |
|---|---|---|
| C=S.CC(=O)C(=O)CCF | 33.6 |  |
| C=C1OCSC1(O)CCF | 43.3 |  |
| O/C(CCF)=C1/CSCO1 | 46.4 |  |
| C=C(O)C(=O)CCF.C=S | 46.7 |  |
| O=C(CCF)C1CSCO1 | 62.9 |  |
| C=COCSC(=O)CCF | 69.0 |  |